Computed reactant, transition state and product (gas phase, no zero-point energy; ±3 kJ/mol)

OC1=C(CCl)CCCN1 → C=C1CCCNC1=O.Cl (loss of hydrogen chloride)

Reactant (Å):
O -1.589 1.823 -0.515
C -0.686 0.925 -0.045
C -0.141 -0.054 -0.794
C -0.468 -0.140 -2.231
Cl -2.212 -0.643 -2.550
C 0.790 -1.059 -0.165
C 1.359 -0.515 1.142
C 0.256 0.079 2.000
N -0.381 1.169 1.275
H -2.063 1.420 -1.254
H -0.385 0.808 -2.755
H 0.131 -0.888 -2.738
H 0.275 -2.008 0.014
H 1.611 -1.278 -0.852
H 2.087 0.268 0.923
H 1.870 -1.302 1.696
H -0.470 -0.704 2.251
H 0.661 0.476 2.929
H -1.138 1.626 1.758

Transition state (Å), 28 kJ/mol above it:
O -1.663 1.644 -0.554
C -0.727 0.867 -0.049
C -0.008 -0.034 -0.839
C -0.170 0.071 -2.208
Cl -2.406 -0.293 -2.709
C 0.718 -1.139 -0.123
C 1.365 -0.550 1.129
C 0.320 0.086 2.032
N -0.569 0.959 1.272
H -2.042 1.178 -1.355
H -0.342 1.031 -2.663
H 0.273 -0.676 -2.852
H 0.035 -1.946 0.159
H 1.479 -1.571 -0.770
H 2.095 0.205 0.832
H 1.890 -1.315 1.701
H -0.277 -0.692 2.513
H 0.796 0.675 2.814
H -1.262 1.503 1.760

Product (Å), at -50 kJ/mol:
O -1.613 1.530 -0.569
C -0.765 0.803 -0.051
C 0.074 -0.156 -0.829
C 0.089 -0.053 -2.159
Cl -3.519 0.718 -2.802
C 0.881 -1.160 -0.057
C 1.484 -0.505 1.179
C 0.371 0.035 2.055
N -0.535 0.868 1.279
H -2.691 1.091 -1.864
H -0.510 0.688 -2.666
H 0.698 -0.718 -2.756
H 0.234 -1.983 0.261
H 1.652 -1.583 -0.698
H 2.144 0.310 0.880
H 2.071 -1.220 1.754
H -0.181 -0.797 2.503
H 0.774 0.638 2.866
H -1.152 1.498 1.765

Bond lengths, start to saddle to product (Å; atoms in order): O1–H10 0.96, 1.00, 1.74; C4–Cl5 1.84, 2.32, 3.74; Cl5–H10 2.44, 2.03, 1.31